Calculated relative energies of isomers, kcal/mol (gas phase, electronic energies; best shapes found; ±0.5 kcal/mol)

C=C(C=S)OCC < C=C1O[C@H](C)[C@H]1S < C[C@H]1O[C@]2(C)S[C@H]12
0.0, 0.3, 2.0

C[C@](O)(CS)[C@@H](N)Br < C[C@](O)(S)C[C@@H](N)Br < C[C@@](S)(CO)[C@@H](N)Br
0.0, 3.7, 4.2